Computed barriers and reaction energies (gas phase, no zero-point energy; reactants and products apart; from a machine-learned potential)

C=[N+]=[N-:1].CP(C)(C)=[CH2:2] → C=N[N-:1][CH2:2][P+](C)(C)C (addition): formed N1–C2; reaction energy -45 ± 2 kJ/mol, Ea = 33 ± 2 kJ/mol

C[P:4](C)(C)=[CH2:3].[N+](=[CH2:1])=[N-:2] → C[P:4]1(C)(C)[CH2:1]N=[N:2][CH2:3]1 ([3+2] cycloaddition): formed C1–P4, N2–C3; reaction energy -55 ± 2 kJ/mol, Ea = 43 ± 2 kJ/mol

C[P:4](C)(C)=[CH2:3].[N+](=[CH2:1])=[N-:2] → C[P:4](C)(C)([N-:2][N+]#[CH:1])[CH3:3] (addition): broken C1–H5; formed N2–P4, H5–C3; reaction energy 7 ± 2 kJ/mol, Ea = 46 ± 3 kJ/mol

C=[N+:1]=[N-:2].C[P:4](C)(C)=[CH2:3] → C=[N+:1]1[N-:2][P:4](C)(C)(C)[CH2:3]1 ([2+2] cycloaddition): formed N1–C3, N2–P4; reaction energy -30 ± 3 kJ/mol, Ea = 127 ± 3 kJ/mol

CP(C)(=[CH2:3])[CH3:4].[N-]=[N+:2]=[CH2:1] → CP(C)([CH2:3][N+:2](=[N-])[CH3:1])=[CH2:4] (addition): broken C4–H5; formed C1–H5, N2–C3; reaction energy 37 ± 2 kJ/mol, Ea = 162 ± 2 kJ/mol

C[N+](=[CH2:3])[O-:4].[N-]=[N+]=[CH:1]C=[O:2] → CN([CH2:3][O:2]C=[C:1]=[N+]=[N-])[OH:4] (addition): broken C1–H5; formed O2–C3, H5–O4; reaction energy 28 ± 3 kJ/mol, Ea = 55 ± 3 kJ/mol

C[N+](=[CH2:3])[O-:4].[N-]=[N+]=C[CH:1]=[O:2] → CN1[CH2:3][O:2][CH:1](C=[N+]=[N-])[O:4]1 ([3+2] cycloaddition): formed C1–O4, O2–C3; reaction energy -43 ± 3 kJ/mol, Ea = 60 ± 3 kJ/mol

C[N+]([O-])=[CH2:2].FCC=[N+]=[N-:1] → CN([O-])[CH2:2][N:1]=[N+]=CCF (addition): formed N1–C2; reaction energy 35 ± 9 kJ/mol, Ea = 91 ± 3 kJ/mol

C=[N+:3](C)[O-:4].[N-]=[N+:2]=[CH:1]CF → C=[N:3]C.FC[CH:1]=[O:4].N#[N:2] (loss of nitrogen): broken C1–N2, N3–O4; formed C1–O4; reaction energy -348 ± 3 kJ/mol, Ea = 152 ± 9 kJ/mol

C[N+]([O-])=[CH2:2].[N-]=[N+]=[CH2:1] → C[N+](=O)[CH2:2][CH2:1]N=[N-] (addition): formed C1–C2; reaction energy -57 ± 2 kJ/mol, Ea = 68 ± 2 kJ/mol

C=[N+](C)[O-:2].[N-]=[N+]=[CH2:1] → C=[N+](C)[O:2][CH2:1]N=[N-] (addition): formed C1–O2; reaction energy 99 ± 9 kJ/mol, Ea = 160 ± 9 kJ/mol

C=[N+]([CH3:3])[O-:4].[N+](=[CH2:1])=[N-:2] → C=[N+]([CH2-:3])[OH:4].[N+](#[CH:1])[NH-:2] (exchange): broken C1–H5, C3–H6; formed N2–H6, H5–O4; reaction energy 241 ± 2 kJ/mol, Ea = 233 ± 2 kJ/mol